Calculated reaction path (gas phase, electronic energies; machine-learned potential, ±2 kJ/mol)

CCN(O)C(O)Br → CC[NH+](O)C([O-])Br ([1,3] hydrogen shift)

Reactant (Å):
C -1.70 0.85 0.90
C -0.61 0.78 -0.15
N 0.32 -0.31 0.15
O -0.47 -1.51 -0.04
C 1.39 -0.48 -0.83
O 2.19 -1.53 -0.49
Br 2.45 1.18 -0.91
H -1.26 0.98 1.89
H -2.34 1.71 0.70
H -2.30 -0.05 0.90
H -0.03 1.69 -0.16
H -1.04 0.62 -1.15
H -0.05 -2.14 0.55
H 1.01 -0.65 -1.84
H 2.56 -1.34 0.38

Transition state (Å), 152 kJ/mol above it:
C -1.42 0.78 1.21
C -0.52 0.83 -0.01
N 0.29 -0.39 -0.11
O -0.62 -1.47 -0.34
C 1.47 -0.60 -1.06
O 2.19 -1.33 -0.24
Br 2.27 1.19 -1.54
H -0.83 0.66 2.11
H -1.98 1.71 1.28
H -2.13 -0.04 1.14
H 0.18 1.65 0.05
H -1.09 0.92 -0.94
H -0.08 -2.25 -0.19
H 1.16 -1.00 -2.02
H 1.24 -0.85 0.57

Product (Å), at 17 kJ/mol:
C -1.66 0.70 0.94
C -0.73 0.47 -0.23
N 0.45 -0.31 0.16
O 0.11 -1.58 0.59
C 1.52 -0.51 -1.09
O 1.87 -1.67 -1.16
Br 2.95 0.96 -0.40
H -1.16 1.26 1.73
H -2.52 1.28 0.61
H -2.01 -0.24 1.35
H -0.34 1.41 -0.63
H -1.21 -0.09 -1.03
H 0.77 -2.12 0.08
H 1.11 0.07 -1.93
H 0.98 0.16 0.90

Changing bonds at start, saddle and product (Å; atoms numbered as listed): O6-H15 0.96, 1.33, 2.90; N3-H15 2.47, 1.26, 1.02


C=C/C=N\C(=O)OC → COC/C=C\N=C=O ([1,5] shift of a group)

Reactant (Å):
C -1.10 1.05 1.39
C -0.70 -0.11 1.92
C -0.71 -1.41 1.23
N -0.48 -1.65 -0.00
C -0.15 -0.65 -0.91
O -0.94 -0.08 -1.63
O 1.18 -0.47 -0.95
C 1.61 0.46 -1.94
H -1.08 1.95 1.99
H -1.46 1.12 0.38
H -0.40 -0.15 2.96
H -0.94 -2.27 1.84
H 1.19 1.45 -1.74
H 1.30 0.14 -2.93
H 2.69 0.48 -1.86

Transition state (Å), 176 kJ/mol above it:
C -0.16 0.66 1.01
C -0.28 -0.49 1.80
C -0.82 -1.58 1.14
N -1.09 -1.64 -0.16
C -0.55 -0.80 -1.05
O -0.78 -0.66 -2.21
O 0.61 0.02 -0.53
C 1.01 1.05 -1.44
H 0.53 1.45 1.30
H -1.03 1.00 0.45
H 0.22 -0.59 2.75
H -1.02 -2.50 1.69
H 0.19 1.74 -1.62
H 1.32 0.61 -2.38
H 1.85 1.56 -0.96

Product (Å), at 14 kJ/mol:
C 0.13 0.58 0.75
C -0.20 -0.62 1.57
C -0.90 -1.65 1.09
N -1.43 -1.73 -0.20
C -1.24 -1.17 -1.25
O -1.19 -0.72 -2.33
O 0.97 0.18 -0.31
C 1.21 1.25 -1.21
H 0.62 1.34 1.36
H -0.79 1.02 0.34
H 0.15 -0.69 2.59
H -1.14 -2.51 1.70
H 0.27 1.61 -1.65
H 1.85 0.88 -2.00
H 1.70 2.09 -0.70

Changing bonds at start, saddle and product (Å; atoms numbered as listed): C5-O7 1.34, 1.52, 2.76; C1-O7 3.60, 1.84, 1.42


CP(C)/C=C/C=N → CP(C)C1C=CN1 (ring closure (ring of 4))

Reactant (Å):
C 0.38 -0.03 0.33
C 1.59 -0.22 0.87
C 1.81 -0.59 2.29
N 1.02 -1.22 3.06
P 0.16 0.42 -1.42
C -1.08 -0.85 -1.88
C -0.98 1.85 -1.19
H -0.51 -0.13 0.95
H 2.47 -0.07 0.26
H 2.77 -0.28 2.71
H 0.17 -1.49 2.55
H -1.47 -0.63 -2.87
H -1.91 -0.89 -1.17
H -0.60 -1.83 -1.92
H -1.84 1.59 -0.57
H -1.33 2.18 -2.17
H -0.44 2.67 -0.73

Transition state (Å), 205 kJ/mol above it:
C 0.79 0.53 0.37
C 1.94 -0.34 0.55
C 1.64 -0.93 1.73
N 0.32 -0.65 2.05
P 0.01 0.78 -1.23
C -0.65 -0.90 -1.56
C -1.51 1.67 -0.73
H 0.67 1.33 1.09
H 2.78 -0.45 -0.11
H 2.29 -1.40 2.46
H -0.28 -1.04 1.33
H -1.11 -0.92 -2.55
H -1.38 -1.21 -0.82
H 0.18 -1.61 -1.56
H -2.05 1.15 0.07
H -2.17 1.78 -1.59
H -1.25 2.67 -0.38

Product (Å), at 77 kJ/mol:
C 0.84 0.73 0.48
C 2.04 -0.19 0.58
C 1.39 -0.92 1.50
N 0.24 -0.09 1.59
P 0.01 0.78 -1.17
C -0.37 -0.99 -1.44
C -1.64 1.38 -0.64
H 1.01 1.76 0.81
H 3.04 -0.16 0.18
H 1.59 -1.80 2.09
H -0.65 -0.53 1.37
H -1.04 -1.05 -2.30
H -0.84 -1.47 -0.59
H 0.54 -1.53 -1.69
H -2.08 0.79 0.16
H -2.32 1.35 -1.50
H -1.57 2.42 -0.31

Bond lengths, start to saddle to product (Å; atoms in order): C1-N4 3.04, 2.11, 1.51